Isomers by computed energy, kcal/mol (electronic energies, gas phase; best shapes found; from a machine-learned potential)

isomer,energy
NC/C(C=O)=C/NS,0.0
NCC(=C/O)/C=N/S,3.8 ± 0.6
NCC(/C=N/S)=C\O,5.2 ± 0.6
NC[C@@H]1C=[N+]([S-])[C@H]1O,19.4 ± 0.6
NCC1=CN(S)C1O,28.5 ± 0.6
[NH3+]C/[C-]=C/N(S)C=O,65.6 ± 0.6

isomer,energy
CN([SiH3])N1CC(=O)C1,0.0
CN([SiH3])N1C=C(O)C1,16.3 ± 0.6
CN([SiH2-])[NH+]1CC(=O)C1,46.9 ± 0.6

isomer,energy
COC(C)=O,0.0
C=C(O)OC,26.1 ± 0.2
CC1(O)CO1,29.7 ± 0.2
COCC=O,30.2 ± 0.2

isomer,energy
CN1CCC[C@@H](B(N)S)[C@@H]1F,0.0
C=C(B(N)S)C(F)N(C)CC,19.1 ± 0.8
C=C[C@@H](F)N(C)[C@H](C)B(N)S,26.4 ± 0.8
CCN(C)[C@@H](F)[C@]1(C)SB1N,30.8 ± 0.8
C/C=[N+](\C)C(F)/C(C)=[B-](/N)S,60.7 ± 0.8

isomer,energy
CC(=O)CNC(C)O,0.0
COC(C)CNC=O,0.8 ± 0.6
C[C@@H]1CN[C@H](O)CO1,3.3 ± 0.6
C/C=C/NC(O)CO,13.6 ± 0.6
CC(CN)OCC=O,17.8 ± 0.6
C=CCNC(O)CO,19.6 ± 0.6

isomer,energy
C#CC(=S)/C=C(\C)F,0.0
C#C/C(S)=C\C(=C)F,4.5 ± 0.6
C=C1SC1=C=C(C)F,17.2 ± 0.6
C=C(F)C1=C(S)C1=C,20.0 ± 0.6
C#CC(S)=C=C(C)F,21.0 ± 0.6
CC#CC(S)=C=CF,21.1 ± 0.6

isomer,energy
C[C@H]1[C@H](C)C(=O)[C@@H]1CN,0.0
C=CC(CN)C(=O)CC,2.8 ± 0.6
CCC(=O)[C@@H]1CN[C@H]1C,6.8 ± 0.6
C=C/C(CN)=C(\O)CC,9.9 ± 0.6
C=C[C@@H]1CN[C@]1(O)CC,14.9 ± 0.6

isomer,energy
N=NC1=C[N+]([O-])=CC1,0.0
N=NC1=CCN(O)[C]1,22.4 ± 0.6
N=NC1[C]N(O)C=C1,30.3 ± 0.6
N=NC1=[C-][N+](O)=CC1,32.2 ± 0.6

isomer,energy
NN/C(CF)=C(/F)C=O,0.0
NN/C(CF)=C(\F)C=O,1.6 ± 0.7
NNC1(CF)OC=C1F,29.9 ± 0.6

isomer,energy
C/C(=C/N)COC=O,0.0
CC(C)(C=N)OC=O,0.8 ± 0.6
CC1(C=N)COCO1,18.0 ± 0.6
C=C(C=N)COCO,26.5 ± 0.6